Loss of water, calculated (gas phase, electronic energies; products apart; closed-shell steps only; from a machine-learned potential, ±3 kJ/mol)

barrier, reaction energy in kJ/mol
- C=CC(O)N(C)[SiH2]C → C=C=CN(C)[SiH2]C.O: 241, 98
- OCCN=C=S → C=CN=C=S.O: 293, 46
- CS/C(=C\CO)C(O)F → C=C/C(SC)=C(\O)F.O: 367, 49
- C=C(C)[C@](C)(N)[C@@](N)(O)NC → C=C(C)C(C)(N)C(=N)NC.O: 158, 14
- CCC(O)(S)CCNC → CC/C(S)=C/CNC.O: 304, 65
- C=CC(=C\Br)/C(N)=N/C(C)O → C=C/C(=C\Br)C(=N)/N=C/C.O: 124, 71
- C=C(P)C(C)(O)O → C=C(P)C(C)=O.O: 185, 25